Isomers, calculated energies in kJ/mol (gas phase, electronic energies; best shapes found; machine-learned potential)

N=C1CCC/C1=C\C=O < N=C1CCC/C1=C/C=O < C=CCC(N)=C=CC=O < C=CCC(C#CN)C=O < C=CCC(=N)C1=CC1O
0, 4 ± 3, 147 ± 3, 181 ± 3, 245 ± 3

---

NSC1=NCC1Cl < C=N/C(=C/Cl)SN < NSC1=NC1CCl < N=[S+]/[C-]=N\CCCl
0, 11 ± 2, 45 ± 2, 144 ± 2

---

C=C1CC(SNC)C1=O < C=CCC(=C=O)SNC < C/N=[S+]/C1CC(C)=C1[O-]
0, 5 ± 3, 162 ± 9

---

C=C1[C@@H](F)[C@@]1(C)C=O < C=C1[C@@H](F)[C@]1(C)C=O < C#CC(F)/C(C)=C\O
0, 1 ± 2, 16 ± 2

---

C/C=C1\C=CCNC1(C)Cl < C=CC1=CCCNC1(C)Cl < C=C[C@@]12CCCN[C@]1(Cl)C2
0, 12 ± 3, 92 ± 3

---

CC1CC(C)(C)OCN1 < C[C@@H]1CC[C@@H](C)OCN1 < C=NC(C)CC(C)(C)O < C/C=N/COC(C)(C)C < C=CCC(C)(C)OCN < [CH]NC(C)CC(C)(C)O
0, 29 ± 3, 46 ± 3, 68 ± 3, 94 ± 3, 189 ± 3